Loss of ethane, calculated barrier and reaction energy (gas phase, electronic energies; products apart; closed-shell steps only)

(barrier, reaction energy; eV)
C=CCC(O)(O)CC>>C=CCC(=O)O.CC  3.52 ± 0.01  0.04 ± 0.01
CCC(O)(O)CN(C)C>>CC.CN(C)CC(=O)O  3.69 ± 0.03  0.06 ± 0.03
CCC(C)(C)C(O)(F)CC>>CC.CCC(C)(C)C(=O)F  3.72 ± 0.03  0.13 ± 0.03
CCC(N)/C(CN)=C(/C)Br>>C/C(Br)=C(/C=N)CN.CC  4.52 ± 0.03  0.78 ± 0.03
CCC(C)(O)O>>CC.CC(=O)O  3.52 ± 0.01  -0.06 ± 0.01
CCC(O)(O)B(O)O>>CC.O=C(O)B(O)O  3.43 ± 0.02  -0.13 ± 0.02